Loss of methanethiol: 5 computed examples (electronic energies, gas phase; products apart; closed-shell steps only; from a machine-learned potential, ±0.6 kcal/mol)

reaction energy, barrier in kcal/mol
- CSC(C)(O)/N=C/O → CC(=O)/N=C/O.CS: 5.6, 41.5
- C=CO[C@@H](C)[C@@H](O)SC → C=COC(C)C=O.CS: 15.8, 53.6
- CSC(C)=C=C=N → CC#CC#N.CS: 3.2, 43.9
- CS[Si](C)(C)C(C)C → CC(C)=[Si](C)C.CS: 67.4, 77.1
- C/C=C(\C=C(\C)N)SC → CC=C=CC(C)=N.CS: 34.9, 50.8